Lowest calculated barriers found (gas phase, electronic energies; relative to separate molecules; products apart, ions in contact; closed-shell steps only)

Reactions of CP1C=CC1F.N/C(=C/P)CF

| product | reaction energy (kJ/mol) | barrier (kJ/mol) | kind |
|---|---|---|---|
| CP1C[C@@H]([C@H](P)C(=N)CF)[C@H]1F | -101 ± 4 | 112 ± 4 | addition |


Reactions of C=C=C(PC)C1CC1

| product | reaction energy (kJ/mol) | barrier (kJ/mol) | kind |
|---|---|---|---|
| C=C/C(=P/C)C1CC1 | -47 ± 2 | 185 ± 2 | [1,3] hydrogen shift |
| CC1=C(C2CC2)P1C | -16 ± 2 | 243 ± 9 |  |
| C=C/C=C(\C=C)PC | -87 ± 2 | 255 ± 2 |  |
| C1=CC1.CC#CPC | 202 ± 2 | 298 ± 2 |  |
| C#C/C(=C/CC)PC | -28 ± 2 | 330 ± 2 |  |


Reactions of OC1C=C=NC=C1

| product | reaction energy (kJ/mol) | barrier (kJ/mol) | kind |
|---|---|---|---|
| C#C/N=C\C=C\O | -37 ± 2 | 97 ± 2 | ring opening |
| C#C/N=C\C=C/O | -30 ± 2 | 125 ± 2 | ring opening |
| C#C.N#C/C=C\O | -30 ± 2 | 164 ± 2 | retro-[4+2] cycloaddition |
| OC1=C[CH-][N+]#CC1 | 35 ± 2 | 186 ± 2 | [1,2] hydrogen shift |
| OC1=C[C]N=CC1 | 27 ± 2 | 190 ± 2 | [1,6] hydrogen shift |
| OC1C#CN=CC1 | 101 ± 2 | 248 ± 2 | [1,5] hydrogen shift |


Reactions of C=NC1(F)COC1

| product | reaction energy (kJ/mol) | barrier (kJ/mol) | kind |
|---|---|---|---|
| C#[N+][C-]1COC1.F | 201 ± 2 | 232 ± 2 | loss of hydrogen fluoride |
| FC1=NCCOC1 | -113 ± 2 | 248 ± 9 | [1,3] shift of a group |
| C=NC(=C)F.C=O | 35 ± 2 | 292 ± 2 | retro-[2+2] cycloaddition |


Reactions of CN1OC(=O)N1Cl

| product | reaction energy (kJ/mol) | barrier (kJ/mol) | kind |
|---|---|---|---|
| C/N=N\Cl.O=C=O | -263 ± 2 | 83 ± 2 | retro-[2+2] cycloaddition |
| C/N=N/Cl.O=C=O | -233 ± 2 | 93 ± 2 | retro-[2+2] cycloaddition |
| CN=O.O=C=NCl | 45 ± 2 | 160 ± 9 | retro-[2+2] cycloaddition |
| C[N+]1=NC(=O)O1.[Cl-] | 172 ± 9 | 182 ± 9 | dissociation |
| C=NOC(=O)NCl | -102 ± 2 | 215 ± 9 |  |


Reactions of CC1(C)CCCC1(C)F

| product | reaction energy (kJ/mol) | barrier (kJ/mol) | kind |
|---|---|---|---|
| CC1=CCCC1(C)C.F | 60 ± 3 | 224 ± 3 | loss of hydrogen fluoride |
| C=C1CCCC1(C)C.F | 75 ± 3 | 229 ± 3 | loss of hydrogen fluoride |


Reactions of CCC1(SC)C=CC1

| product | reaction energy (kJ/mol) | barrier (kJ/mol) | kind |
|---|---|---|---|
| C=C/C=C(\CC)SC | -55 ± 2 | 140 ± 2 | ring opening |
| C=S.CCC1=CCC1 | 109 ± 2 | 181 ± 2 |  |


Reactions of C1[C-]2[S+]3NC123.CC(=S)CCF

| product | reaction energy (kJ/mol) | barrier (kJ/mol) | kind |
|---|---|---|---|
| C/C(=C\CF)S[C@@]12C[C@@H]1SN2 | -297 ± 3 | 1 ± 3 |  |